Calculated reaction energies (gas phase, no zero-point energy; relative to separate molecules; machine-learned potential, ±3 kJ/mol)

Reactions of N/C(=C/O)CBr.O=C=C=CNO
  NC(C=O)(CBr)C(O)=C=CNO   ΔE = -64 kJ/mol  (addition)

Reactions of C=C=C(C)C1=C(S)C1C
  C=C/C(C)=C1\C(=S)C1C   ΔE = -87 kJ/mol  ([1,5] hydrogen shift)
  C=C=C(C)C(=C=S)CC   ΔE = -112 kJ/mol
  C=C(C)/C(C)=C1C=C\1S   ΔE = -35 kJ/mol  ([1,5] shift of a group)

Reactions of C=CC1C[O+]1[B-](F)(F)F
  C=CC(F)COB(F)F   ΔE = -34 kJ/mol
  C=CC(CF)OB(F)F   ΔE = -33 kJ/mol
  C=CC/C=[O+]/[B-](F)(F)F   ΔE = -77 kJ/mol